Calculated reactions, lowest barriers found (electronic energies, gas phase; reactants and products apart; closed-shell steps only; from a machine-learned potential)

Reactant: C=CC(N)CN(C)C=C
Product: C=CC(N)C[N+](=C)[CH-]C
Barrier: 211 ± 3 kJ/mol
Reaction energy: 105 ± 3 kJ/mol

Reactant: C=CC(N)CN(C)C=C
Product: C/C=N/C.C=CC(=C)N
Barrier: 219 ± 3 kJ/mol
Reaction energy: 23 ± 3 kJ/mol

Reactant: C=CC(N)CN(C)C=C
Product: CC1CC=C(N)CN1C
Barrier: 246 ± 3 kJ/mol
Reaction energy: -103 ± 3 kJ/mol

Reactant: C=CC(N)CN(C)C=C
Product: C/C=N\C.C=CC(=C)N
Barrier: 261 ± 3 kJ/mol
Reaction energy: 38 ± 3 kJ/mol

Reactant: C=CC(N)CN(C)C=C
Product: C=CC1C[NH+](C)[CH-]CN1
Barrier: 311 ± 3 kJ/mol
Reaction energy: 202 ± 3 kJ/mol

Reactant: C=CC(C(C)C)S(C)=O
Product: CSOC/C=C/C(C)C
Barrier: 96 ± 3 kJ/mol
Reaction energy: 10 ± 3 kJ/mol

Reactant: C=CC(C(C)C)S(C)=O
Product: C/C=C\C(C)C.C=S=O
Barrier: 178 ± 3 kJ/mol
Reaction energy: 63 ± 3 kJ/mol

Reactant: C=CC(C(C)C)S(C)=O
Product: C=CC(C(C)C)[S+]([CH2-])O
Barrier: 207 ± 3 kJ/mol
Reaction energy: 112 ± 3 kJ/mol

Reactant: C=CC(C(C)C)S(C)=O
Product: C=C[C-](C(C)C)[S+](C)O
Barrier: 215 ± 3 kJ/mol
Reaction energy: 100 ± 3 kJ/mol

Reactant: C=CC(C(C)C)S(C)=O
Product: C/C=C\S(C)=O.C=CC
Barrier: 263 ± 3 kJ/mol
Reaction energy: 106 ± 3 kJ/mol

Reactant: CNC(=S)C(C)(O)C=O
Product: C/C(O)=C/O.CN=C=S
Barrier: 190 ± 3 kJ/mol
Reaction energy: 119 ± 3 kJ/mol

Reactant: CNC(=S)C(C)(O)C=O
Product: CNC(=S)[C@]1(C)O[C@H]1O
Barrier: 213 ± 3 kJ/mol
Reaction energy: 74 ± 3 kJ/mol

Reactant: CNC(=S)C(C)(O)C=O
Product: C/N=C(/S)C(C)(O)C=O
Barrier: 213 ± 3 kJ/mol
Reaction energy: 100 ± 3 kJ/mol

Reactant: CNC(=S)C(C)(O)C=O
Product: CSC(=N)C(C)(O)C=O
Barrier: 299 ± 3 kJ/mol
Reaction energy: 47 ± 3 kJ/mol

Reactant: CNC(=S)C(C)(O)C=O
Product: C=O.CNC(=S)C(C)=O
Barrier: 433 ± 3 kJ/mol
Reaction energy: 88 ± 3 kJ/mol

Reactant: CB(C)CCS.N#COC1OS1
Product: CB(C)CCSC(=N)OC1OS1
Barrier: 162 ± 4 kJ/mol
Reaction energy: -123 ± 4 kJ/mol

Reactant: CB(C)CCS.N#COC1OS1
Product: CB(C)CCSN[C]OC1OS1
Barrier: 222 ± 4 kJ/mol
Reaction energy: 39 ± 4 kJ/mol

Reactant: C=CC[SiH3]
Product: CC1C[SiH2]1
Barrier: 227 ± 1 kJ/mol
Reaction energy: 39 ± 1 kJ/mol

Reactant: C=CC[SiH3]
Product: C1C[SiH2]C1
Barrier: 277 ± 8 kJ/mol
Reaction energy: -20 ± 1 kJ/mol

Reactant: C=CC[SiH3]
Product: C/C=C\[SiH3]
Barrier: 330 ± 2 kJ/mol
Reaction energy: -1 ± 1 kJ/mol

Reactant: C=CC[SiH3]
Product: C=CC=[SiH2].[H][H]
Barrier: 366 ± 1 kJ/mol
Reaction energy: 211 ± 1 kJ/mol

Reactant: C=CC[SiH3]
Product: C#C.C[SiH3]
Barrier: 481 ± 8 kJ/mol
Reaction energy: 151 ± 1 kJ/mol

Reactant: C[C@H]1CC=N[C@H]1F
Product: CC1C=CN=C1.F
Barrier: 242 ± 2 kJ/mol
Reaction energy: 58 ± 2 kJ/mol

Reactant: C[C@H]1CC=N[C@H]1F
Product: C[C@@H]1C=N[C@H](F)C1
Barrier: 249 ± 2 kJ/mol
Reaction energy: -2 ± 2 kJ/mol

Reactant: C[C@H]1CC=N[C@H]1F
Product: F[C@H]1[C@@H]2CCN1C2
Barrier: 342 ± 9 kJ/mol
Reaction energy: 123 ± 2 kJ/mol

Reactant: C[C@H]1CC=N[C@H]1F
Product: CC1(F)CC=NC1
Barrier: 353 ± 2 kJ/mol
Reaction energy: -6 ± 2 kJ/mol

Reactant: C/C=C(\C)C(O)(O)[SiH2]F
Product: C/C=C(\C)C(=O)[SiH2]F.O
Barrier: 183 ± 3 kJ/mol
Reaction energy: 16 ± 3 kJ/mol

Reactant: C/C=C(\C)C(O)(O)[SiH2]F
Product: C/C=C\C.O=C(O)[SiH2]F
Barrier: 329 ± 3 kJ/mol
Reaction energy: 6 ± 3 kJ/mol

Reactant: Br/C=C/C1C=C1.C=C(O)C(N)Br
Product: N[C@H](Br)C(=O)C[C@@H](Br)CC1C=C1
Barrier: 120 ± 4 kJ/mol
Reaction energy: -155 ± 4 kJ/mol

Reactant: Br/C=C/C1C=C1.C=C(O)C(N)Br
Product: C=C(O[C@H](Br)CC1C=C1)[C@@H](N)Br
Barrier: 242 ± 4 kJ/mol
Reaction energy: -63 ± 4 kJ/mol

Reactant: COC(=O)CSCCN
Product: C=C(O)OC.NCC=S
Barrier: 242 ± 3 kJ/mol
Reaction energy: 192 ± 3 kJ/mol

Reactant: COC(=O)CSCCN
Product: C=CSCC(=O)OC.N
Barrier: 262 ± 3 kJ/mol
Reaction energy: 65 ± 3 kJ/mol

Reactant: COC(=O)CSCCN
Product: CO/C(O)=C\SCCN
Barrier: 293 ± 3 kJ/mol
Reaction energy: 112 ± 3 kJ/mol

Reactant: COC(=O)CSCCN
Product: CO/C(O)=C/SCCN
Barrier: 304 ± 3 kJ/mol
Reaction energy: 70 ± 3 kJ/mol

Reactant: COC(=O)CSCCN
Product: CO[C@]1(O)CSC[C@H]1N
Barrier: 359 ± 3 kJ/mol
Reaction energy: 6 ± 3 kJ/mol

Reactant: C#C[C@](C)(O[C@@H](C)Cl)SC
Product: C=C=C(C)SC.CC(=O)Cl
Barrier: 190 ± 3 kJ/mol
Reaction energy: -31 ± 3 kJ/mol

Reactant: C#C[C@](C)(O[C@@H](C)Cl)SC
Product: C#CC(C)(OC=C)SC.Cl
Barrier: 201 ± 3 kJ/mol
Reaction energy: 102 ± 3 kJ/mol

Reactant: C#C[C@](C)(O[C@@H](C)Cl)SC
Product: CSC1=C(C)OC(Cl)CC1
Barrier: 317 ± 3 kJ/mol
Reaction energy: -170 ± 3 kJ/mol

Reactant: C#C[C@](C)(O[C@@H](C)Cl)SC
Product: C=C1C[C@@H](Cl)O[C@]1(C)SC
Barrier: 338 ± 3 kJ/mol
Reaction energy: -143 ± 3 kJ/mol

Reactant: C/C(O)=N/N=S.NNC[SiH3]
Product: CC(=O)N(NS)[SiH2]CNN
Barrier: 85 ± 9 kJ/mol
Reaction energy: -216 ± 3 kJ/mol

Reactant: C/C(O)=N/N=S.NNC[SiH3]
Product: CC(O)/N=N/S[SiH2]CNN
Barrier: 148 ± 3 kJ/mol
Reaction energy: -164 ± 3 kJ/mol

Reactant: C=CC(N)/C=N/CC
Product: C=C[C@H]1N[C@H]1NCC
Barrier: 247 ± 2 kJ/mol
Reaction energy: 65 ± 2 kJ/mol

Reactant: C=CC(N)/C=N/CC
Product: C/C=N/[C@H]1[C@H](C)[C@@H]1N
Barrier: 266 ± 2 kJ/mol
Reaction energy: 12 ± 2 kJ/mol

Reactant: C=CC(N)/C=N/CC
Product: CC/N=C/[C@H]1N[C@@H]1C
Barrier: 321 ± 2 kJ/mol
Reaction energy: 21 ± 2 kJ/mol

Reactant: C=CC(N)/C=N/CC
Product: C=C/C=C/N=C\C.N
Barrier: 338 ± 2 kJ/mol
Reaction energy: 41 ± 2 kJ/mol